Calculated reactions and barriers (gas phase, no zero-point energy; reactants and products apart; ±0.8 kcal/mol)

C/[C:1](F)=C(/Cl)[O:2][CH:3](C)[NH2:4]>>C[CH:1](F)C(Cl)=[O:2].C[CH:3]=[NH:4]
broken O2-C3, N4-H5; formed C1-H5
activation energy 28.9 kcal/mol, ΔE = -0.1 kcal/mol

C/[C:1](F)=C(/Cl)[O:2][CH:3](N)[CH3:4]>>C[CH:1](F)C(Cl)=[O:2].N[CH:3]=[CH2:4]
broken O2-C3, C4-H5; formed C1-H5
activation energy 32.5 kcal/mol, ΔE = 2.9 kcal/mol

CC(N)O/C(Cl)=[C:2](\[CH3:1])[F:3]>>CC(N)OC(Cl)=[C:2]=[CH2:1].[FH:3]
broken C1-H4, C2-F3; formed F3-H4
activation energy 82.2 kcal/mol, ΔE = 30.4 kcal/mol

---

C1OC([NH2:3])=[CH:4]S1.CS[C:1](C#N)=[S:2]>>CS[C@@H:1](C#N)[S:2][C@@H:4]1SCOC1=[NH:3]
broken N3-H5; formed C1-H5, S2-C4
activation energy 4.5 kcal/mol, ΔE = -25.3 kcal/mol

C1OC([NH2:3])=[CH:4]S1.CSC(=S)[C:1]#[N:2]>>CSC(=S)[C:1](=[NH:2])[CH:4]1SCOC1=[NH:3]
broken N3-H5; formed C1-C4, N2-H5
activation energy 13.7 kcal/mol, ΔE = -23.9 kcal/mol

CSC(C#[N:2])=[S:1].N[C:3]1=[CH:4]SCO1>>CSC1=C=[N:2][C@@:3]2(N)OCS[C@H:4]2[S:1]1
formed S1-C4, N2-C3
activation energy 25.5 kcal/mol, ΔE = 8.0 kcal/mol

C1=C([NH2:3])OCS1.CS[C:1](C#N)=[S:2]>>CS[C:1](C#N)([SH:2])[NH:3]C1=CSCO1
broken N3-H4; formed C1-N3, S2-H4
activation energy 27.9 kcal/mol, ΔE = -7.3 kcal/mol

CSC(C#[N:2])=[S:1].N[C:3]1=[CH:4]SCO1>>CSC1=C=[N:2][C@@H:4]2SCO[C@:3]2(N)[S:1]1
formed S1-C3, N2-C4
activation energy 31.6 kcal/mol, ΔE = 13.7 kcal/mol